[1,3] shift of a group, calculated reaction energy and barrier (gas phase, no zero-point energy; closed-shell steps only)

(reaction energy, barrier; kcal/mol)
CSC1C=C=NSC1=O>>CS[C@H]1C(=O)S[C@@H]1C#N  -48 ± 1  14 ± 2
CO/C(=C(\C)SP)N(F)C=N>>CO/C(=N/C=N)C(C)(F)SP  -58 ± 1  20 ± 2
C=C1C(=O)CSC12CCP2C>>CP1CCC2=C(C1)C(=O)CS2  -28 ± 1  33 ± 2
FC#CC1(Cl)CCO1>>FC(Cl)=C=C1CCO1  -15 ± 1  34 ± 1
O=C(C#CF)C12CN1C2>>O=C(F)C#CC12CN1C2  -29 ± 1  58 ± 1
CC1(O)CCSC=N1>>CC1=NC(O)SCC1  +6 ± 1  72 ± 1